Lowest calculated barriers found (gas phase, no zero-point energy; products apart; closed-shell steps only)

Reactions of CC(N)(O)OCCF
  CC(N)=O.OCCF   barrier 33.9 ± 0.6 kcal/mol, energy change -2.2 ± 0.6 kcal/mol
  CC(=O)OCCF.N   barrier 38.4 ± 0.6 kcal/mol, energy change -4.4 ± 0.6 kcal/mol
  CC(=N)O.OCCF   barrier 49.2 ± 0.6 kcal/mol, energy change +8.4 ± 0.6 kcal/mol
  CC(=N)OCCF.O   barrier 49.6 ± 0.6 kcal/mol, energy change +6.8 ± 0.6 kcal/mol
  C=COC(C)(N)O.F   barrier 64.8 ± 0.6 kcal/mol, energy change +10.4 ± 0.6 kcal/mol
  C.NC(=O)OCCF   barrier 73.3 ± 0.6 kcal/mol, energy change -11.8 ± 0.6 kcal/mol
  C[C@H](F)O[C@](C)(N)O   barrier 78.5 ± 0.6 kcal/mol, energy change -12.3 ± 0.6 kcal/mol

Reactions of COC(=O)N(C)N(C)C
  COC1(O)CN1N(C)C   barrier 84.6 ± 0.7 kcal/mol, energy change +42.6 ± 0.6 kcal/mol
  C=O.CN(C)N(C)[C]O   barrier 91.9 ± 0.6 kcal/mol, energy change +64.0 ± 0.6 kcal/mol
  CN1CC(=O)N1C.CO   barrier 93.9 ± 0.6 kcal/mol, energy change +29.4 ± 0.6 kcal/mol

Reactions of CC#CN1CSC(O)N(F)O1
  CC#C[N-]CSC(O)[N+](=O)F   barrier 2.8 ± 0.8 kcal/mol, energy change -1.1 ± 2.1 kcal/mol
  CC#CN(CS)ON(F)C=O   barrier 54.6 ± 0.8 kcal/mol, energy change +3.1 ± 0.8 kcal/mol